Isomers by computed energy, kcal/mol (gas phase, no zero-point energy; best shapes found)

| isomer | energy |
|---|---|
| O=C1NN=C1F | 0.0 |
| N=NC(F)=C=O | 14.1 ± 0.4 |
| OC1=NN=C1F | 24.6 ± 0.4 |

| isomer | energy |
|---|---|
| C/N=C(\C)C(=C=CS)C(C)=N | 0.0 |
| C#CC(C)(C(C)=N)/C(C)=N\S | 11.0 ± 0.8 |
| C=C=C(C(C)=N)C(C)[N+](=C)[S-] | 13.4 ± 0.8 |
| C#C/C(C(C)=N)=C(/C)N(C)S | 19.1 ± 0.8 |
| CC(=N)C1=C=CCN(S)C1C | 23.3 ± 0.8 |
| C#C/C(=C(\C)[NH-])C(C)[N+](C)=S | 40.9 ± 2.1 |